Calculated relative energies of isomers, kcal/mol (gas phase, no zero-point energy; best shapes found; machine-learned potential, ±0.6 kcal/mol)

C=C(C=O)c1cccs1 < CC(=C=O)c1cccs1 < CC1=C2SC=CC2C1=O < O=C=C1CC12C=CCS2 < CC1=C2C=CC(S2)C1=O
0, 3, 27, 41, 70